Substituent effects on [R]C#N with ethanol (addition), calculated (electronic energies, gas phase; relative to separate molecules; closed-shell steps only; lowest routes found)

R = allyl: C=CCC#N.CCO → C=CCC(=N)OCC

barrier, kJ/mol
CC(=O)OC#N.CCO → CCOC(=N)OC(C)=O: 183 ± 3
CCO.CN(C)C#N → CCOC(=N)N(C)C: 192 ± 2
CCO.N#COc1ccccc1 → CCOC(=N)Oc1ccccc1: 195 ± 4
CCO.CS(=O)C#N → CCOC(=N)S(C)=O: 195 ± 2
CCO.N#CC(=O)O → CCOC(=N)C(=O)O: 200 ± 2
CCO.COC(=O)C#N → CCOC(=N)C(=O)OC: 206 ± 3
CCO.N#CCO → CCOC(=N)CO: 207 ± 2
CCO.N#CS → CCOC(=N)S: 207 ± 2
CCO.N#CC=O → CCOC(=N)C=O: 210 ± 2
CCO.N#CCC(=O)O → CCOC(=N)CC(=O)O: 211 ± 3
CCO.N#CCN → CCOC(=N)CN: 212 ± 2
CCO.N#CCC#N → CCOC(=N)CC#N: 213 ± 2
CCO.N#CCc1ccccc1 → CCOC(=N)Cc1ccccc1: 214 ± 4
CCO.N#CC1CC1 → CCOC(=N)C1CC1: 216 ± 2
CC(C)C#N.CCO → CCOC(=N)C(C)C: 219 ± 2
CCO.CP(C)C#N → CCOC(=N)P(C)C: 220 ± 2
C=CCC#N.CCO → C=CCC(=N)OCC: 220 ± 2
CCO.COc1ccc(C#N)cc1 → CCOC(=N)c1ccc(OC)cc1: 222 ± 4
C#N.CCO → CCOC=N: 225 ± 2
CCO.Cc1ccc(C#N)cc1 → CCOC(=N)c1ccc(C)cc1: 226 ± 4
CCO.N#C[SiH3] → CCOC(=N)[SiH3]: 234 ± 2